Easiest reactions found, calculated (gas phase, no zero-point energy; products apart; machine-learned potential, ±0.6 kcal/mol)

Reactant: CC[C@H](C)SS[C@H](N)S
Product: CC[C@H](C)SS[C@H]([NH3+])[S-]
Barrier: 33.0 kcal/mol
Reaction energy: 15.6 kcal/mol

Reactant: CC[C@H](C)SS[C@H](N)S
Product: CCC(C)SSC=N.S
Barrier: 42.9 kcal/mol
Reaction energy: 13.1 kcal/mol